Calculated reaction path (gas phase, electronic energies; machine-learned potential, ±3 kJ/mol)

C#CCC(=N)C#CCOC → C=C=C.COCC#CC#N

Start (Å)
C 4.672 -1.831 -0.721
C 3.553 -1.530 -0.393
C 2.200 -1.117 -0.047
C 1.689 0.025 -0.915
N 2.327 0.603 -1.853
C 0.351 0.444 -0.596
C -0.774 0.742 -0.278
C -2.135 1.145 0.058
O -2.610 0.361 1.127
C -3.932 0.722 1.463
H 5.659 -2.119 -0.988
H 1.511 -1.957 -0.144
H 2.155 -0.801 0.997
H 3.253 0.181 -1.942
H -2.144 2.208 0.326
H -2.776 1.023 -0.824
H -4.235 0.088 2.290
H -3.990 1.771 1.771
H -4.611 0.565 0.619

Saddle point (Å), 182 kJ/mol above the start
C 4.256 -1.341 -0.970
C 3.340 -1.646 -0.152
C 2.070 -1.330 0.240
C 1.738 0.129 -1.053
N 2.578 0.460 -1.856
C 0.430 0.506 -0.708
C -0.695 0.777 -0.364
C -2.055 1.157 -0.002
O -2.505 0.356 1.065
C -3.826 0.703 1.423
H 5.254 -1.630 -1.237
H 1.266 -2.014 -0.011
H 1.932 -0.808 1.179
H 3.669 -0.408 -1.587
H -2.071 2.216 0.279
H -2.706 1.038 -0.875
H -4.114 0.058 2.247
H -3.885 1.748 1.745
H -4.515 0.552 0.587

Product (Å), 23 kJ/mol from the start
C 3.764 -1.453 -0.577
C 2.600 -1.377 0.012
C 1.428 -1.280 0.582
C 1.609 1.232 -2.077
N 2.640 1.212 -2.609
C 0.388 1.253 -1.445
C -0.673 1.249 -0.872
C -1.942 1.214 -0.155
O -1.872 0.215 0.834
C -3.081 0.143 1.562
H 4.496 -2.186 -0.269
H 0.577 -1.834 0.212
H 1.272 -0.629 1.432
H 4.013 -0.780 -1.386
H -2.134 2.196 0.294
H -2.753 1.008 -0.862
H -2.958 -0.641 2.303
H -3.292 1.089 2.067
H -3.921 -0.106 0.907

Changing bonds at start, saddle and product (Å; atoms numbered as listed): C3–C4 1.52, 1.98, 3.66; N5–H14 1.02, 1.42, 2.71; C1–H14 2.75, 1.26, 1.08